Computed reactions, easiest found (gas phase, no zero-point energy; products apart; closed-shell steps only)

Reactions of CC(C)(C)CC(CO)C(N)=O

| product | barrier (kcal/mol) | reaction energy (kcal/mol) |
|---|---|---|
| C=O.CC(C)(C)C/C=C(/N)O | 44.9 ± 0.8 | 43.1 ± 0.8 |
| CC(C)(C)CC(CO)C(=N)O | 48.8 ± 0.8 | 14.1 ± 0.8 |
| CC(C)(C)CC(=C=O)CO.N | 79.1 ± 0.8 | 39.3 ± 0.8 |
| CC(C)(C)C[C@@H]1[C@H](O)[C@@]1(N)O | 83.3 ± 0.8 | 35.4 ± 0.8 |
| C=O.CC(C)(C)CCC(N)=O | 92.2 ± 0.8 | 20.9 ± 0.8 |
| CC(C)(C)CCCO.N=C=O | 93.9 ± 0.8 | 18.6 ± 0.8 |

Reactions of Cc1ccc(CC(F)CO)cc1

| product | barrier (kcal/mol) | reaction energy (kcal/mol) |
|---|---|---|
| CC1=CC[C@@]2(C=C1)C[C@H](F)CO2 | 71.5 ± 0.9 | 25.2 ± 0.9 |
| CC1=C[C@@H]2OC[C@H](F)C[C@H]2C=C1 | 81.3 ± 0.8 | 22.9 ± 0.8 |

Reactions of CC#CCC(CO)CC#N

| product | barrier (kcal/mol) | reaction energy (kcal/mol) |
|---|---|---|
| C/C=C1\CC(CC#N)CO1 | 63.2 ± 0.7 | -22.7 ± 0.7 |
| C=C(CC#N)CC#CC.O | 72.4 ± 0.7 | 12.3 ± 0.7 |
| C=C=N.CC#CC/C=C\O | 74.7 ± 0.7 | 46.9 ± 0.7 |
| CC1=C=CC(CO)CC1=N | 110.6 ± 0.7 | 24.6 ± 0.7 |

Reactions of CN(C)C(CO)CP(C)C

| product | barrier (kcal/mol) | reaction energy (kcal/mol) |
|---|---|---|
| CC(COP(C)C)N(C)C | 84.9 ± 0.7 | -9.1 ± 0.7 |
| C=O.CN(C)CCP(C)C | 93.8 ± 0.7 | 19.2 ± 0.7 |

Reactions of COCC(CO)CC1CC1

| product | barrier (kcal/mol) | reaction energy (kcal/mol) |
|---|---|---|
| C=C(C)CC(CO)COC | 72.8 ± 2.0 | -7.0 ± 0.4 |
| CO.COC/C=C/C1CC1 | 92.2 ± 2.0 | 27.9 ± 0.4 |
| C=O.COCCCC1CC1 | 94.1 ± 0.4 | 20.9 ± 0.4 |

Reactions of CC(=O)C(CO)CCl

| product | barrier (kcal/mol) | reaction energy (kcal/mol) |
|---|---|---|
| C/C(O)=C\CCl.C=O | 41.8 ± 0.6 | 30.9 ± 0.6 |
| C[C@@]1(O)OC[C@@H]1CCl | 51.6 ± 0.6 | 12.6 ± 0.6 |
| C[C@@]1(O)OC[C@H]1CCl | 54.1 ± 0.6 | 14.1 ± 0.6 |
| C=C(CCl)C(C)=O.O | 61.4 ± 0.6 | 10.9 ± 0.6 |
| C=C(CO)C(C)=O.Cl | 66.0 ± 0.6 | 15.8 ± 0.6 |
| C/C(O)=C(\CO)CCl | 70.2 ± 0.6 | 10.2 ± 0.6 |
| C=C(O)C(CO)CCl | 71.6 ± 0.6 | 13.2 ± 0.6 |

Reactions of CCCC(C=O)CO

| product | barrier (kcal/mol) | reaction energy (kcal/mol) |
|---|---|---|
| C=O.CCC/C=C/O | 40.2 ± 0.3 | 28.7 ± 0.3 |
| CCC[C@@H]1CO[C@@H]1O | 52.4 ± 0.3 | 12.3 ± 0.3 |
| C=C(C=O)CCC.O | 63.1 ± 0.3 | 7.9 ± 0.3 |
| C=O.CC/C=C/CO | 71.9 ± 0.3 | 31.7 ± 0.3 |
| C=O.CC/C=C\CO | 79.6 ± 0.3 | 33.4 ± 0.3 |
| C=O.CCCCC=O | 92.9 ± 0.3 | 20.2 ± 0.3 |

Reactions of O=[N+]([O-])C(CO)Cc1ccco1

| product | barrier (kcal/mol) | reaction energy (kcal/mol) |
|---|---|---|
| C=O.[O-]/[N+](O)=C/Cc1ccco1 | 46.3 ± 0.8 | 37.2 ± 0.8 |
| O=NO.OC/C=C\c1ccco1 | 52.4 ± 0.8 | 19.9 ± 0.8 |
| O=NO.OC/C=C/c1ccco1 | 53.9 ± 0.8 | 18.3 ± 0.8 |
| O/C=C/Cc1ccco1.O=NO | 55.1 ± 0.8 | 18.7 ± 0.8 |
| O=NOC(CO)Cc1ccco1 | 62.0 ± 0.9 | 2.4 ± 0.8 |